Loss of acetylene: 4 computed examples (gas phase, no zero-point energy; products apart; closed-shell steps only; from a machine-learned potential)

(barrier, reaction energy; kcal/mol)
C#CO/C(=C(\C)O)N(N)CC | C#C.C=C(O)C(=O)N(N)CC | 64.7 ± 2.1 | -18.8 ± 0.8
C=CC(C)(C#N)C(=O)Cl | C#C.C/C(C#N)=C(/O)Cl | 73.2 ± 0.6 | 48.5 ± 0.6
C=CC(C)(C#N)C(=O)Cl | C#C.CC(=C=N)C(=O)Cl | 75.3 ± 0.6 | 53.7 ± 0.6
C#C[Si@H]1CC[C@@H](C)C1 | C#C.CC1CC=[SiH]C1 | 100.3 ± 0.6 | 65.0 ± 0.6